Calculated reactions and barriers (electronic energies, gas phase; reactants and products apart; closed-shell steps only; machine-learned potential)

reactant: CC/[CH:1]=N/[C@H:2](C)[C@H:3](N)C=[S:4]
product: CC[CH:1](/N=[CH:2]/C)[S:4]/C=[CH:3]/N
bonds: broken C2–C3; formed C1–S4
reaction energy: -1.5 ± 0.7 kcal/mol
barrier: 29.5 ± 0.7 kcal/mol

reactant: CC/C=N/[C@H:1](C)[C@H:2](N)[CH:3]=S
product: CC/C=N/[C:1](C)=[CH:2]\N.S=[CH2:3]
bonds: broken C1–H4, C2–C3; formed C3–H4
reaction energy: 25.0 ± 0.7 kcal/mol
barrier: 50.3 ± 0.7 kcal/mol

reactant: CC/[CH:1]=[N:2]/[C@H](C)[C@@H](C=S)[NH2:3]
product: CC[C@@H:1]1[NH:2][C@H](C)[C@@H](C=S)[NH:3]1
bonds: broken N3–H4; formed C1–N3, N2–H4
reaction energy: -7.4 ± 0.7 kcal/mol
barrier: 54.8 ± 0.7 kcal/mol

reactant: CC/[CH:1]=N/[C@H:2](C)[C@H:3](N)C=S
product: CC[CH2:1]/N=[CH:2]/C.[NH2+]=[C:3]=C[S-]
bonds: broken C2–C3, C3–H4; formed C1–H4
reaction energy: 48.4 ± 0.7 kcal/mol
barrier: 73.0 ± 0.7 kcal/mol

reactant: CC(C)(C[SiH3:3])C(N=[CH2:1])=[CH2:2]
product: CC1(C)C[SiH2:3][CH2:2]/C1=N\[CH3:1]
bonds: broken Si3–H4; formed C1–H4, C2–Si3
reaction energy: -25.9 ± 0.6 kcal/mol
barrier: 43.0 ± 0.6 kcal/mol

reactant: C=[N:1]C(C(C)(C)C[SiH3:3])=[CH2:2]
product: C=[N+:1]1[C-]([CH3:2])C(C)(C)C[SiH2:3]1
bonds: broken Si3–H4; formed N1–Si3, C2–H4
reaction energy: -6.6 ± 0.7 kcal/mol
barrier: 50.7 ± 0.6 kcal/mol

reactant: C=N[C:1](C(C)(C)C[SiH3:3])=[CH2:2]
product: C=N[CH:1]1C(C)(C)C[SiH2:3][CH2:2]1
bonds: broken Si3–H4; formed C1–H4, C2–Si3
reaction energy: -22.8 ± 0.6 kcal/mol
barrier: 53.9 ± 0.6 kcal/mol

reactant: C=[C:2](N=[CH2:1])[C:3](C)(C[SiH3])[CH3:4]
product: C=[C:2]=N[CH3:1].C[C:3](C[SiH3])=[CH2:4]
bonds: broken C2–C3, C4–H5; formed C1–H5
reaction energy: 28.9 ± 0.6 kcal/mol
barrier: 66.8 ± 0.6 kcal/mol

reactant: C=N[C:1](C(C)(C)[CH2:3][SiH3])=[CH2:2]
product: C=N[C@@:1]1([CH3:2])C(C)(C)[C@@H:3]1[SiH3]
bonds: broken C3–H4; formed C1–C3, C2–H4
reaction energy: 6.0 ± 0.6 kcal/mol
barrier: 76.3 ± 2.1 kcal/mol

reactant: CC(C)(F)C(=[CH2:1])[CH:2](C)[CH2:3][CH3:4]
product: CC(C)(F)/C([CH3:1])=[CH:2]/C.[CH2:3]=[CH2:4]
bonds: broken C2–C3, C4–H5; formed C1–H5
reaction energy: 24.1 ± 0.7 kcal/mol
barrier: 59.3 ± 0.7 kcal/mol

reactant: CC(C[CH3:3])[C:2](C(C)(C)F)=[CH2:1]
product: C[C@H]1C[CH2:3][CH2:1][C@H:2]1C(C)(C)F
bonds: broken C3–H4; formed C1–C3, C2–H4
reaction energy: -15.4 ± 0.7 kcal/mol
barrier: 102.9 ± 0.7 kcal/mol

reactant: CC[CH:3](C)[C:2](C(C)(C)F)=[CH2:1]
product: CC(C)(F)[C:2]#[CH:1].CC[CH2:3]C
bonds: broken C1–H4, C2–C3; formed C3–H4
reaction energy: 37.9 ± 0.7 kcal/mol
barrier: 113.2 ± 0.7 kcal/mol

reactant: NC(F)[C:2](=O)[Cl:3].O=C(Br)[NH:1]P
product: NC(F)[C:2](=O)[N:1](P)C(=O)Br.[ClH:3]
bonds: broken N1–H4, C2–Cl3; formed N1–C2, H4–Cl3
reaction energy: 4.0 ± 0.8 kcal/mol
barrier: 33.2 ± 0.8 kcal/mol

reactant: NC(F)[C:2](Cl)=[O:3].O=C(Br)N[PH2:1]
product: N[C@@H](F)[C@H:2](Cl)[O:3][PH:1]NC(=O)Br
bonds: broken P1–H4; formed P1–O3, H4–C2
reaction energy: -23.8 ± 0.8 kcal/mol
barrier: 43.3 ± 0.8 kcal/mol

reactant: O=C(Cl)C(F)[NH2:3].PN[C:2](Br)=[O:1]
product: O=C(Cl)[C@H](F)[NH:3][C@:2](Br)(NP)[OH:1]
bonds: broken N3–H4; formed O1–H4, C2–N3
reaction energy: 6.9 ± 0.8 kcal/mol
barrier: 46.2 ± 0.8 kcal/mol

reactant: C1CC1C([CH3:1])=[NH:2].CS[C:3]1=[CH:4]OO1
product: CS[C@H:3]1OO[C@@H:4]1[NH:2]C(C1CC1)=[CH2:1]
bonds: broken C1–H5; formed N2–C4, H5–C3
reaction energy: -22.6 ± 0.8 kcal/mol
barrier: 39.0 ± 0.8 kcal/mol

reactant: CC(=[NH:1])[CH:2]1CC1.CS[C:3]1=[CH:4]OO1
product: CS[C:3]1([NH:1]C(C)=[C:2]2CC2)OO[CH2:4]1
bonds: broken C2–H5; formed N1–C3, H5–C4
reaction energy: -8.9 ± 0.8 kcal/mol
barrier: 44.9 ± 0.8 kcal/mol

reactant: C1SS[C:3](=[CH2:2])S1.CC(O)(F)C[SH:1]
product: C[C@](O)(F)C[S:1][C@:3]1([CH3:2])SCSS1
bonds: broken S1–H4; formed S1–C3, H4–C2
reaction energy: -21.4 ± 0.8 kcal/mol
barrier: 35.6 ± 2.2 kcal/mol

reactant: C1SS[C:3](=[CH2:2])S1.CC(F)(CS)[OH:1]
product: C[C@](F)(CS)[O:1][C@@:3]1([CH3:2])SCSS1
bonds: broken O1–H4; formed O1–C3, H4–C2
reaction energy: -5.9 ± 0.8 kcal/mol
barrier: 42.6 ± 0.9 kcal/mol

reactant: C1SS[C:3](=[CH2:2])S1.CC(F)(CS)[OH:1]
product: C[C@](F)(CS)[O:1][C@:3]1([CH3:2])SCSS1
bonds: broken O1–H4; formed O1–C3, H4–C2
reaction energy: -6.0 ± 0.8 kcal/mol
barrier: 43.0 ± 0.9 kcal/mol

reactant: C1SS[C:3](=[CH2:2])S1.CC(F)(CS)[OH:1]
product: C[C@](F)(CS)[O:1][CH2:2][C@H:3]1SCSS1
bonds: broken O1–H4; formed O1–C2, H4–C3
reaction energy: -9.6 ± 0.8 kcal/mol
barrier: 58.7 ± 0.8 kcal/mol

reactant: C1SS[C:3](=[CH2:2])S1.CC(F)(CS)[OH:1]
product: C[C@](F)(CS)[O:1][CH2:2][C@@H:3]1SCSS1
bonds: broken O1–H4; formed O1–C2, H4–C3
reaction energy: -10.1 ± 0.8 kcal/mol
barrier: 64.2 ± 0.8 kcal/mol

reactant: C1C[CH:2]([SH:3])[O:4]C1=[CH2:1]
product: C(C[CH:2]=[S:3])C([CH3:1])=[O:4]
bonds: broken C2–O4, S3–H5; formed C1–H5
reaction energy: -4.7 ± 0.5 kcal/mol
barrier: 37.3 ± 0.5 kcal/mol

reactant: C=C1CC[CH:1]([SH:2])[O:3]1
product: C=C(CC[CH:1]=[S:2])[OH:3]
bonds: broken C1–O3, S2–H4; formed O3–H4
reaction energy: 8.6 ± 0.5 kcal/mol
barrier: 40.6 ± 0.5 kcal/mol

reactant: C=C1C[CH2:1][CH:2]([SH:3])O1
product: C=C1C[CH:1]=[CH:2]O1.[SH2:3]
bonds: broken C1–H4, C2–S3; formed S3–H4
reaction energy: 20.0 ± 0.5 kcal/mol
barrier: 61.1 ± 0.5 kcal/mol

reactant: S[CH:3]1[CH2:2]CC(=[CH2:1])[O:4]1
product: S/[CH:3]=[CH:2]/CC([CH3:1])=[O:4]
bonds: broken C2–H5, C3–O4; formed C1–H5
reaction energy: -1.6 ± 0.5 kcal/mol
barrier: 64.2 ± 2.1 kcal/mol

reactant: C=[C:1]1CC[CH:2]([SH:3])[O:4]1
product: C=[C:1](CC[CH:2]=[O:4])[SH:3]
bonds: broken C1–O4, C2–S3; formed C1–S3
reaction energy: 3.0 ± 0.5 kcal/mol
barrier: 71.5 ± 0.5 kcal/mol

reactant: CC/C=N\OC#C[CH:1]1[CH2:2][O:3]1
product: CC/C=N\OC#C[CH2:1][CH:2]=[O:3]
bonds: broken C1–O3, C2–H4; formed C1–H4
reaction energy: -23.1 ± 0.7 kcal/mol
barrier: 50.0 ± 2.1 kcal/mol

reactant: CC/C=N\O[C:1]#C[CH:2]1[CH2:3][O:4]1
product: CC/C=N\O[CH:1]=C=[CH:2][CH:3]=[O:4]
bonds: broken C2–O4, C3–H5; formed C1–H5
reaction energy: -35.2 ± 0.7 kcal/mol
barrier: 70.2 ± 0.7 kcal/mol